Easiest reactions found, calculated (gas phase, electronic energies; reactants and products apart; closed-shell steps only)

C=C(C)OC(C=S)SC
* CS/C=C\SCC(C)=O, barrier 22.9 ± 0.7 kcal/mol, reaction energy -18.0 ± 0.6 kcal/mol  ([3,3] sigmatropic shift)
* CS/C=C/SCC(C)=O, barrier 23.1 ± 0.6 kcal/mol, reaction energy -17.5 ± 0.6 kcal/mol  ([3,3] sigmatropic shift)
* C=C(C)O/C=C/S.C=S, barrier 36.7 ± 0.7 kcal/mol, reaction energy 27.7 ± 0.6 kcal/mol
* CSC1=CSC(C)(C)O1, barrier 51.6 ± 2.1 kcal/mol, reaction energy -22.7 ± 0.6 kcal/mol


SCCC(Br)NCS
* [S-]C[NH2+]C(Br)CCS, barrier 37.4 ± 0.6 kcal/mol, reaction energy 29.5 ± 0.6 kcal/mol  ([1,3] hydrogen shift)
* Br.SCC/C=N/CS, barrier 41.9 ± 0.6 kcal/mol, reaction energy 20.9 ± 0.6 kcal/mol  (loss of hydrogen bromide)
* C=NC(Br)CCS.S, barrier 53.2 ± 0.6 kcal/mol, reaction energy 19.7 ± 0.6 kcal/mol  (loss of hydrogen sulfide)
* C=CC(Br)NCS.S, barrier 76.5 ± 0.6 kcal/mol, reaction energy 22.5 ± 0.6 kcal/mol  (loss of hydrogen sulfide)


N=C(O)NN.PCC1CCC1
* NNC(N)(O)PCC1CCC1, barrier 44.4 ± 0.8 kcal/mol, reaction energy -5.5 ± 0.8 kcal/mol  (addition)
* NNC(O)NPCC1CCC1, barrier 60.6 ± 0.8 kcal/mol, reaction energy -8.5 ± 0.8 kcal/mol  (addition)


C=CC=C=C(C)SCC
* CCS/C(C)=C1\C=CC1, barrier 38.5 ± 0.6 kcal/mol, reaction energy -1.9 ± 0.6 kcal/mol  (ring closure (ring of 4))
* C=CCC#CC.CC=S, barrier 46.3 ± 0.6 kcal/mol, reaction energy 26.6 ± 0.6 kcal/mol
* C=C.C=C/C=C/C(C)=S, barrier 47.8 ± 0.6 kcal/mol, reaction energy 7.7 ± 0.6 kcal/mol  (loss of ethylene)
* C=C(SCC)C1=CC1C, barrier 58.3 ± 0.7 kcal/mol, reaction energy 20.4 ± 0.6 kcal/mol
* C=C/C=C\C(=C)SCC, barrier 67.0 ± 0.6 kcal/mol, reaction energy -9.3 ± 0.6 kcal/mol  ([1,3] hydrogen shift)


CC/C=N/C(CC)OC=O
* CC/C=N/CCC.O=C=O, barrier 46.9 ± 0.7 kcal/mol, reaction energy -14.5 ± 0.7 kcal/mol  (loss of carbon dioxide)
* C/C=C/N=C/CC.O=CO, barrier 61.5 ± 0.7 kcal/mol, reaction energy 15.1 ± 0.7 kcal/mol  (loss of formic acid)
* C=C.CCC/N=C\OC=O, barrier 61.8 ± 0.7 kcal/mol, reaction energy 29.9 ± 0.7 kcal/mol  (loss of ethylene)
* C=C.CCC/N=C/OC=O, barrier 62.4 ± 0.7 kcal/mol, reaction energy 29.6 ± 0.7 kcal/mol  (loss of ethylene)
* C=O.CC/C=N/C(=O)CC, barrier 69.1 ± 0.7 kcal/mol, reaction energy 22.3 ± 0.7 kcal/mol  (loss of formaldehyde)
* C/C=C/NC(CC)OC=O, barrier 70.0 ± 0.7 kcal/mol, reaction energy 1.9 ± 0.7 kcal/mol  ([1,3] hydrogen shift)
* CC/C=N/[C@@H]1CC[C@@H](O)O1, barrier 87.4 ± 0.7 kcal/mol, reaction energy 4.5 ± 0.7 kcal/mol


C=NC1CC=N1.CSC1=C(Br)N1
* CSC1=N[C@@]1(Br)CN[C@H]1CC=N1, barrier 1.7 ± 0.8 kcal/mol, reaction energy -64.8 ± 0.9 kcal/mol  (addition)
* C=N[C@@H]1C[C@H]([C@@]2(Br)N=C2SC)N1, barrier 2.4 ± 0.8 kcal/mol, reaction energy -67.1 ± 0.9 kcal/mol  (addition)


CCC1(C)C[SiH2]CC1=S
* C=C.CC1=C(S)C[SiH2]C1, barrier 48.5 ± 0.6 kcal/mol, reaction energy 25.9 ± 0.6 kcal/mol  (loss of ethylene)
* CCC1(C)C[SiH2]C=C1S, barrier 55.8 ± 0.6 kcal/mol, reaction energy 0.6 ± 0.6 kcal/mol  ([1,3] hydrogen shift)
* C/C=C(\C)C[SiH2]CC=S, barrier 59.8 ± 0.6 kcal/mol, reaction energy 16.6 ± 0.6 kcal/mol


C#CC1=CCC1.C=C1OC1F
* F[C@@H]1O[C@]12CC=C=C1CC[C@H]12, barrier 30.4 ± 0.8 kcal/mol, reaction energy -31.9 ± 0.8 kcal/mol  ([4+2] cycloaddition)
* F[C@@H]1O[C@]12C=C=C1CC[C@@H]1C2, barrier 31.1 ± 0.8 kcal/mol, reaction energy -28.5 ± 0.8 kcal/mol  ([4+2] cycloaddition)
* C#C[C@@]1(C[C@@H]2O[C@@H]2F)C=CC1, barrier 38.3 ± 0.8 kcal/mol, reaction energy -30.0 ± 0.8 kcal/mol  (addition)
* C=C=C1CC[C@@H]1[C@]1(F)OC1=C, barrier 63.1 ± 0.8 kcal/mol, reaction energy -30.6 ± 0.8 kcal/mol  (addition)


C#CCC#N.CC1N=N[SiH2]1
* CC1=NN(/C=C/CC#N)[SiH2]1, barrier 28.6 ± 0.7 kcal/mol, reaction energy -54.3 ± 0.7 kcal/mol  (addition)


NC#C/C(C#CCl)=C(\S)Br
* [NH2+]=C=C/C(C#CCl)=C(\[S-])Br, barrier 18.9 ± 0.7 kcal/mol, reaction energy 9.0 ± 0.7 kcal/mol  ([1,4] hydrogen shift)
* NC=C=C(C#CCl)C(=S)Br, barrier 27.6 ± 0.7 kcal/mol, reaction energy -4.4 ± 0.7 kcal/mol  ([1,5] hydrogen shift)
* N=C=C1C(=C/Cl)/C1=C(/S)Br, barrier 49.5 ± 0.7 kcal/mol, reaction energy 3.7 ± 0.7 kcal/mol
* Br.NC#CC(=C=S)C#CCl, barrier 53.1 ± 0.7 kcal/mol, reaction energy 22.2 ± 0.7 kcal/mol  (loss of hydrogen bromide)


N=C1CNC(N)=C1F
* N=C1C[NH2+]C([NH-])=C1F, barrier 57.7 ± 0.6 kcal/mol, reaction energy 30.4 ± 0.6 kcal/mol  ([1,3] hydrogen shift)
* N=C(N)/C(F)=C1\CN1, barrier 64.6 ± 0.6 kcal/mol, reaction energy 34.5 ± 0.6 kcal/mol  ([1,5] shift of a group)
* [NH-]C1=CNC(=[NH2+])C1F, barrier 70.7 ± 0.7 kcal/mol, reaction energy 35.8 ± 0.6 kcal/mol  (hydrogen shift)
* N=C1CN=C(N)C1F, barrier 80.2 ± 0.6 kcal/mol, reaction energy -4.3 ± 0.6 kcal/mol
* NC1=NCC(N)=C1F, barrier 90.2 ± 0.6 kcal/mol, reaction energy -7.4 ± 0.6 kcal/mol  ([1,5] hydrogen shift)
* CN/C(N)=C(/F)C#N, barrier 100.1 ± 0.6 kcal/mol, reaction energy 5.3 ± 0.6 kcal/mol
* C/N=C(/N)C(F)=C=N, barrier 102.9 ± 0.6 kcal/mol, reaction energy 31.9 ± 0.6 kcal/mol


FCOC(F)Br
* FCBr.O=CF, barrier 63.3 ± 0.5 kcal/mol, reaction energy 1.9 ± 0.4 kcal/mol
* FCF.O=CBr, barrier 75.1 ± 0.5 kcal/mol, reaction energy 4.8 ± 0.4 kcal/mol
* Br.F[C@@H]1O[C@@H]1F, barrier 79.2 ± 0.5 kcal/mol, reaction energy 25.5 ± 0.4 kcal/mol  (loss of hydrogen bromide)
* C=O.FC(F)Br, barrier 92.6 ± 0.4 kcal/mol, reaction energy 17.0 ± 0.4 kcal/mol  (loss of formaldehyde)